Loss of hydrogen sulfide: 10 computed examples (electronic energies, gas phase; products apart; closed-shell steps only)

(barrier, reaction energy; kcal/mol)
CC1=CCC1S → CC1=CC=C1.S: 74.9 ± 2.0, 57.7 ± 0.4
CC[C@@H](F)[C@@H](S)NC → CCC(F)/C=N\C.S: 40.6 ± 0.6, 19.7 ± 0.6
C#CC(N)(S)CCC → C#CC(=N)CCC.S: 38.4 ± 0.6, 11.7 ± 0.6
FCC1(S)NS1 → FCC1=NS1.S: 63.0 ± 0.5, 27.7 ± 0.4
CC1=C[C@@H](C)[C@@]1(S)CO → CC1=CC(C)=C1CO.S: 73.1 ± 2.1, 53.9 ± 0.6
CC(C)(N)C(F)S → CC(=N)C(C)F.S: 81.2 ± 0.5, 13.8 ± 0.5
N=NC(O)CS → C=C(O)N=N.S: 81.6 ± 0.5, 14.2 ± 0.4
CC(C)(C)[C@@H](Br)[C@@](C)(O)S → CC(=O)C(Br)C(C)(C)C.S: 43.1 ± 0.7, 3.5 ± 0.7
C[C@@H]1BCC[C@@H](S)C1 → CC1BCCC=C1.S: 70.2 ± 0.6, 20.0 ± 0.6
CCC(C)(S)CCBr → CC/C(C)=C\CBr.S: 67.5 ± 0.6, 18.8 ± 0.6